Calculated reaction path (gas phase, no zero-point energy; ±0.7 kcal/mol)

COC(C=C=C(O)F)=C(C)C → C=C(C)/C(=C\C=C(\O)F)OC ([1,5] hydrogen shift)

Start (Å)
C -0.415 0.979 -2.685
O 0.726 0.535 -1.966
C 0.444 0.245 -0.643
C 0.209 1.447 0.168
C -0.439 1.525 1.311
C -1.053 1.623 2.457
O -0.539 1.495 3.700
F -2.357 1.852 2.560
C 0.480 -1.030 -0.218
C 0.718 -2.163 -1.170
C 0.301 -1.419 1.219
H -0.078 1.233 -3.686
H -1.166 0.188 -2.738
H -0.862 1.860 -2.218
H 0.613 2.356 -0.271
H 0.414 1.415 3.622
H 1.628 -2.700 -0.894
H 0.815 -1.819 -2.195
H -0.102 -2.880 -1.109
H -0.749 -1.609 1.450
H 0.854 -2.333 1.425
H 0.643 -0.642 1.900

Saddle point (Å), 24.3 kcal/mol above the start
C -0.887 0.919 -2.727
O 0.295 0.474 -2.077
C 0.094 0.171 -0.746
C -0.062 1.237 0.150
C -0.082 1.057 1.518
C -0.643 1.607 2.581
O -0.312 1.437 3.876
F -1.737 2.367 2.527
C 0.413 -1.107 -0.297
C 1.204 -2.036 -1.171
C 0.195 -1.434 1.075
H -0.613 1.136 -3.756
H -1.655 0.144 -2.706
H -1.281 1.822 -2.259
H 0.073 2.231 -0.267
H 0.516 0.951 3.904
H 2.028 -2.461 -0.595
H 1.597 -1.533 -2.048
H 0.582 -2.870 -1.500
H -0.827 -1.401 1.437
H 0.743 -2.297 1.442
H 0.446 -0.254 1.656

Product (Å), -23.1 kcal/mol from the start
C -1.168 0.850 -2.519
O -0.431 -0.231 -1.987
C -0.161 -0.200 -0.648
C -0.567 0.783 0.180
C -0.210 0.886 1.582
C -0.682 1.848 2.377
O -0.411 2.084 3.673
F -1.545 2.762 1.954
C 0.670 -1.363 -0.271
C 1.861 -1.637 -1.143
C 0.351 -2.137 0.770
H -1.265 0.652 -3.582
H -2.159 0.912 -2.067
H -0.643 1.794 -2.365
H -1.174 1.586 -0.212
H 0.220 1.427 3.974
H 2.418 -2.496 -0.773
H 2.525 -0.772 -1.171
H 1.545 -1.833 -2.166
H -0.538 -1.953 1.357
H 0.969 -2.982 1.040
H 0.483 0.180 2.012

Changing bonds at start, saddle and product (Å; atoms numbered as listed): C11-H22 1.09, 1.34, 2.63; C5-H22 2.49, 1.42, 1.08


CC1COC(=C=C=O)N1O → C=C(C)N(O)C(=O)C=C=O

Start (Å)
C -1.828 -0.342 1.494
C -1.007 0.106 0.309
C -0.274 1.429 0.496
O 0.897 1.315 -0.347
C 1.104 0.009 -0.585
C 2.039 -0.556 -1.376
C 2.988 -0.033 -2.087
O 3.874 0.286 -2.773
N 0.169 -0.718 0.084
O -0.070 -2.005 -0.395
H -2.212 -1.346 1.326
H -2.674 0.328 1.641
H -1.218 -0.348 2.397
H -1.615 0.118 -0.604
H 0.056 1.547 1.528
H -0.834 2.299 0.173
H 0.668 -2.128 -1.027

Saddle point (Å), 79.7 kcal/mol above the start
C -1.892 -0.552 0.664
C -0.581 0.207 0.465
C -0.576 1.561 0.951
O 2.207 1.079 0.405
C 1.598 0.095 0.053
C 1.513 -0.458 -1.273
C 1.939 -0.042 -2.434
O 2.252 0.190 -3.528
N 0.619 -0.508 0.948
O 0.492 -1.885 0.656
H -1.893 -1.470 0.087
H -2.721 0.077 0.350
H -2.003 -0.796 1.718
H -0.421 0.257 -0.689
H 0.225 1.919 1.581
H -1.337 2.249 0.608
H 0.643 -1.960 -0.308

Product (Å), -11.3 kcal/mol from the start
C -1.688 -0.745 1.519
C -1.029 0.322 0.699
C -1.218 1.627 0.905
O 1.430 1.489 -0.196
C 1.107 0.380 -0.578
C 1.989 -0.477 -1.378
C 3.134 0.079 -1.752
O 4.124 0.559 -2.088
N -0.146 -0.146 -0.312
O -0.349 -1.476 -0.698
H -2.279 -1.424 0.906
H -2.348 -0.272 2.242
H -0.949 -1.345 2.046
H 1.798 -1.505 -1.625
H -0.726 2.382 0.316
H -1.863 1.929 1.715
H -0.925 -1.416 -1.468

Bond lengths, start to saddle to product (Å; atoms in order): C2-H14 1.10, 1.17, 4.09; C3-O4 1.45, 2.88, 2.87; C6-H14 3.79, 2.14, 1.07


C=C1C(=O)[C@@H]1[C@@](C)(Br)OC → C=C(/C=C(\C)OC)C(=O)Br

Start (Å)
C 0.390 -0.549 3.066
C -0.115 0.288 2.170
C -1.100 1.222 1.715
O -2.092 1.862 1.897
C 0.041 0.893 0.787
C -0.101 0.072 -0.471
C 1.081 -0.853 -0.682
Br -1.712 -1.123 -0.257
O -0.320 0.972 -1.486
C -0.393 0.448 -2.804
H -0.099 -0.694 4.019
H 1.294 -1.107 2.866
H 0.805 1.660 0.679
H 1.973 -0.243 -0.847
H 0.931 -1.512 -1.533
H 1.224 -1.465 0.204
H -1.135 -0.349 -2.858
H -0.699 1.275 -3.435
H 0.575 0.076 -3.139

Saddle point (Å), 18.8 kcal/mol above the start
C 0.564 -0.339 3.019
C -0.057 0.274 2.017
C -1.300 0.849 1.681
O -2.255 1.502 1.881
C 0.189 0.998 0.744
C 0.161 0.288 -0.489
C 0.884 -1.010 -0.668
Br -2.049 -0.992 -0.062
O -0.065 1.057 -1.531
C -0.199 0.436 -2.815
H 0.014 -0.700 3.875
H 1.635 -0.488 2.982
H 0.502 2.032 0.745
H 1.916 -0.755 -0.937
H 0.450 -1.638 -1.437
H 0.887 -1.555 0.269
H -0.987 -0.313 -2.760
H -0.480 1.235 -3.491
H 0.742 -0.008 -3.131

Product (Å), -37.8 kcal/mol from the start
C 0.212 -0.056 2.541
C -0.736 0.310 1.664
C -2.143 0.127 2.140
O -2.490 -0.105 3.249
C -0.483 0.866 0.336
C 0.370 0.364 -0.569
C 1.132 -0.918 -0.458
Br -3.494 0.259 0.723
O 0.573 1.123 -1.688
C 0.819 0.440 -2.906
H -0.059 -0.482 3.496
H 1.258 0.077 2.308
H -1.025 1.758 0.051
H 2.206 -0.731 -0.436
H 0.926 -1.566 -1.308
H 0.851 -1.448 0.446
H 0.007 -0.252 -3.140
H 0.866 1.207 -3.671
H 1.765 -0.101 -2.886

Bond lengths, start to saddle to product (Å; atoms in order): C3-C5 1.51, 1.77, 2.56; C6-Br8 2.02, 2.59, 4.08; C3-Br8 3.12, 2.64, 1.96